Loss of hydrogen, calculated (gas phase, electronic energies; products apart; closed-shell steps only; machine-learned potential, ±0.5 kcal/mol)

barrier, reaction energy in kcal/mol
NC1=C(N)COC1 → Nc1cocc1N.[H][H]: 57.5, 18.6
O[C@H]1OC[Si@H](O)C[Si@@H]1F → O[SiH]1C[O+]=CO[Si-](F)C1.[H][H]: 67.5, 38.2
CC1NC(=O)NO1 → Cc1nc(=O)[nH]o1.[H][H]: 93.2, 19.9
CN=C(C=O)C=O → C=NC(=C=O)C=O.[H][H]: 62.5, 29.6
C/N=C(\O)OCCN → C=NC(=O)OCCN.[H][H]: 57.2, 24.7
SC1=C(Br)CNC1 → S=C1CNC=C1Br.[H][H]: 76.8, 21.4
OCC/C(=C\F)[SiH2]O → O[SiH]1OCC/C1=C\F.[H][H]: 40.8, -11.2
CNN(C)C(O)(F)C(=O)C[SiH3] → CNN(C)C1(F)O[SiH2]CC1=O.[H][H]: 51.3, -6.0
C[BH2-]NC=[N+](C)C → CB/N=C\N(C)C.[H][H]: 46.1, 7.3
S=C1CNCN1 → S=C1CNC=N1.[H][H]: 88.7, 28.7